Easiest reactions found, calculated (gas phase, no zero-point energy; products apart)

Reactions of COC(N)(/N=N/C=O)PO
1. CO/C(N)=[N+](/NC=O)P[O-]; reaction energy -21.2 ± 0.7 kcal/mol, barrier 15.9 ± 0.7 kcal/mol
2. COC1(N)N(NC=O)P1O; reaction energy -17.1 ± 0.7 kcal/mol, barrier 34.6 ± 0.7 kcal/mol


Reactions of CC1CN=NSO/C1=N/OBr
1. C=C(C)/C(=N\OBr)OS.N#N; reaction energy -38.9 ± 0.8 kcal/mol, barrier 28.9 ± 0.9 kcal/mol  (loss of nitrogen)
2. Br.CC1=C(N=O)OSN=NC1; reaction energy -3.6 ± 0.8 kcal/mol, barrier 31.2 ± 2.2 kcal/mol  (loss of hydrogen bromide)